CN(C)/C=C\S(C)=O with 5 partners: lowest computed barriers found (gas phase, no zero-point energy; relative to separate molecules; products in contact; closed-shell steps only; from a machine-learned potential, ±0.8 kcal/mol)

| partner | products | barrier (kcal/mol) | reaction energy (kcal/mol) |
|---|---|---|---|
| silane | C[SH+]/C=C\N(C)C.[O-][SiH3] | 20.9 | -6.8 |
| pyrrole | CN(C)C(CS(C)=O)C1C=CC=N1 | 30.4 | -6.2 |
| phosphine | CN(C)C(P)CS(C)=O | 39.4 | -20.2 |
| furan | CN(C)C([CH-][S+](C)O)c1ccco1 | 51.1 | 2.5 |
| methyl vinyl ether | C=C(OC)C([CH-][S+](C)O)N(C)C | 58.8 | 3.7 |